Addition, calculated barrier and reaction energy (gas phase, electronic energies; relative to separate molecules; closed-shell steps only)

barrier, reaction energy in kJ/mol
C=C(O)C(=C)Br.OC(P)CBr → C/C(Br)=C(/O)CPC(O)CBr: 132 ± 9, -134 ± 3
C=C/C=C/OC.CC([SiH3])Cl → C=CC[C@@H](OC)[C@@](C)([SiH3])Cl: 346 ± 3, -69 ± 3
C=P.NCCCCl → CPNCCCCl: 110 ± 2, -142 ± 2
C=CC(=C)C.CC(S)Cl → C=C[C@@H](C)CS[C@@H](C)Cl: 225 ± 3, -79 ± 3
Br.CC(Cl)c1ccccc1 → C[C@@H](Cl)[C@@]1(Br)C=CC=CC1: 177 ± 4, 51 ± 3
NO.O=CCCCl → NOC(O)CCCl: 138 ± 2, -70 ± 2
C=CC(=C)OC.CC(=O)CCCl → C=CC(C)(OC)OC(=C)CCCl: 171 ± 4, -6 ± 4
C=COC.CC(Cl)C(C)(C)C → COCCCC(C)(C)C(C)Cl: 434 ± 4, -70 ± 3
CN/C(O)=C/F.OC1C=C1CF → CN/C(=C/F)O[C@@H]1[C@@H](O)[C@H]1CF: 206 ± 4, -136 ± 4
CC(=O)OC(C)Cl.c1ccoc1 → CC(=O)O[C@@](C)(Cl)[C@H]1C=CCO1: 277 ± 4, -9 ± 4